Computed reactions and their energies (electronic energies, gas phase; reactants and products apart; closed-shell steps only)

Start: CCNC/N=C/N(C)S

| product | reaction energy (eV) |
|---|---|
| C=NCC.CN(S)C=N | 0.71 ± 0.03 |

---

Start: CCN1CC=C(S)CO1

| product | reaction energy (eV) |
|---|---|
| CCN1CCC(=S)CO1 | -0.08 ± 0.03 |
| CC/N=C/C=C(/S)CO | -1.16 ± 0.03 |
| C/C=N\C/C=C(/S)CO | -0.87 ± 0.03 |

---

Start: O=C=NC#CC#C/C(Cl)=C\S

| product | reaction energy (eV) |
|---|---|
| O=C=NC#CC=C=C(Cl)C=S | 0.23 ± 0.03 |
| [O-]c1nc#cc2[sH+]cc(Cl)c12 | 1.44 ± 0.04 |
| O=C=NC#CC(Cl)=C=C=CS | 0.60 ± 0.03 |
| O=C=NC1=C=C=CC(Cl)=CS1 | 0.19 ± 0.04 |

---

Start: O=C=C1CCC(=O)C1O

| product | reaction energy (eV) |
|---|---|
| O=C=C1CCC(O)C1=O | -0.43 ± 0.02 |
| O=CC(=O)CCC#CO | 1.68 ± 0.02 |
| O=C=CCCC(=O)C=O | 0.41 ± 0.02 |
| O=C=C1CC=C(O)C1O | 0.39 ± 0.02 |
| O=C[C@]12C[C@H]1C(=O)[C@H]2O | 0.95 ± 0.02 |

---

Start: CC(Cl)(C#N)OC1=CC1

| product | reaction energy (eV) |
|---|---|
| CC(Cl)=C=NC1CC1=O | 0.00 ± 0.03 |
| C=C(Cl)C#N.O=C1CC1 | -0.27 ± 0.03 |
| CC1(Cl)OC2(C=C2)C1=N | 0.04 ± 0.03 |

---

Start: CC(C=O)CS.NC(N)=CCF

| product | reaction energy (eV) |
|---|---|
| C[C@H](CS)[C@H](O)[C@@H](CF)C(=N)N | -0.89 ± 0.04 |
| C[C@H](CS)[C@@H](O)[C@@H](CF)C(=N)N | -0.98 ± 0.04 |
| C[C@H](CS)[C@H](O)C(N)(N)/C=C\F | -0.11 ± 0.04 |
| C[C@H](C=O)[C@@H](S)C(N)(N)CCF | -0.64 ± 0.04 |
| C[C@](C=O)(CS)[C@H](CF)C(N)N | -0.49 ± 0.04 |

---

Start: C=C(C)C(C)(Cl)CN

| product | reaction energy (eV) |
|---|---|
| C=C(C)C(=C)CN.Cl | 0.78 ± 0.02 |
| C=C(C)/C(C)=C/N.Cl | 0.48 ± 0.02 |
| C/C(CN)=C(/C)CCl | 0.18 ± 0.02 |
| C=N.CC(C)=C(C)Cl | 0.96 ± 0.03 |
| CC1(Cl)CNC1(C)C | 0.19 ± 0.02 |
| C[C@H]1CNC[C@@]1(C)Cl | -0.47 ± 0.02 |
| C[C@H]1CNC[C@]1(C)Cl | -0.40 ± 0.02 |
| C=C(C)C(C)Cl.C=N | 1.01 ± 0.02 |

---

Start: C/C=C(\S)[C@]1(N)C[C@@H]1C

| product | reaction energy (eV) |
|---|---|
| C=CC/C(N)=C(/S)CC | -0.33 ± 0.03 |
| C/C=C(\S)[C@]1([NH3+])[CH-][C@@H]1C | 3.06 ± 0.03 |
| C/C=C(\S)C1([NH3+])C[C-]1C | 3.13 ± 0.03 |
| C/C(S)=C/[C@]1(N)C[C@@H]1C | 0.05 ± 0.03 |